[3,3] sigmatropic shift: 12 computed examples (electronic energies, gas phase; closed-shell steps only)

(barrier, reaction energy; kcal/mol)
- N=C1OC1(F)N=S → O=c1[nH]snc1F: 27.4 ± 2.1, -67.4 ± 2.1
- C=C=NN(P)C(C)=N → C/C(=N/P)NCC#N: 24.4 ± 0.6, -44.4 ± 0.6
- C[C@H]1C=CC[C@]1(Br)N=O → C/C=C\C1CC(Br)=NO1: 49.1 ± 0.6, -5.6 ± 0.6
- C#C[C@]12CC(=C)[C@H]1C[C@@H](Br)O2 → BrC1CC=C2CC=C=C(C2)O1: 54.5 ± 0.8, 14.3 ± 0.8
- CC#CCC(=S)C(=O)CC → C=C=C(C)OC(=C=S)CC: 58.6 ± 0.7, 30.8 ± 0.7
- C/C=C1/OCN=CC1=O → C=N[C@H]1C(=O)C(=O)[C@@H]1C: 57.0 ± 0.7, 10.5 ± 0.6
- CN(Cc1ccc(F)cc1)[N+](=O)[O-] → C=C1C=CC(F)=CC1O/[N+]([O-])=N/C: 55.7 ± 0.9, 40.7 ± 0.9
- C#CC(=O)C(Cl)=C=S → O=C=C=CSC#CCl: 33.9 ± 0.6, 16.7 ± 0.6
- C=C(C)C(C)(N=C=O)C(=C)N → C=C(N)/C(C)=C(\C)COC#N: 45.7 ± 0.8, 25.0 ± 0.8
- C=C=C(O)CCC(=O)Cl → C=C(Cl)OC(=C)C(=C)O: 54.0 ± 0.6, 11.6 ± 0.6
- CC1=CCOC1=O → C=CC1(C)OC1=O: 65.3 ± 0.3, 37.4 ± 0.3
- C/C(Cl)=C/OCC#N → C=C=NC(C)(Cl)C=O: 40.1 ± 0.6, 6.5 ± 0.6